Easiest reactions found, calculated (electronic energies, gas phase; closed-shell steps only; ±3 kJ/mol)

# C#CCc1cc(C=C)no1
* C=CC1=NOC2=CC=CC21, activation energy 292 kJ/mol, ΔE = -8 kJ/mol